Loss of carbon monoxide, calculated barrier and reaction energy (gas phase, no zero-point energy; products apart; closed-shell steps only)

barrier, reaction energy in kcal/mol
C=C(N)COC(=O)SC(C)C → C=C(N)COSC(C)C.[C-]#[O+]: 93.0 ± 0.8, 34.9 ± 0.8
CC(C)OBNC=O → CC(C)OBN.[C-]#[O+]: 83.7 ± 0.6, 7.1 ± 0.6
CC1CN1SC(=O)Cl → CC1CN1SCl.[C-]#[O+]: 60.2 ± 2.1, 15.5 ± 0.6
CC1(O)CNC1=O → CC(=O)CN.[C-]#[O+]: 53.1 ± 0.5, 2.2 ± 0.5
CC1CC/C1=N\C=O → CC1CCC1=N.[C-]#[O+]: 75.9 ± 0.6, 4.0 ± 0.6
CC[C@@H](N)[C@@]1(C[SiH3])OC1=O → C=C(O[SiH3])C(N)CC.[C-]#[O+]: 42.1 ± 0.7, -22.1 ± 0.7